Loss of formaldehyde, calculated barrier and reaction energy (gas phase, no zero-point energy; products apart; closed-shell steps only)

barrier, reaction energy in kcal/mol
[BH3-]O/C(OCOC(F)(F)F)=[O+]\C | C=O.[BH3-]O/C(OC(F)(F)F)=[O+]\C | 91.2 ± 0.9 | 22.7 ± 0.8
C=C(COC)C1CC1 | C=C(C)C1CC1.C=O | 49.9 ± 0.4 | 7.6 ± 0.3
COC/C(=C/C(C)=O)C1CC1 | C=O.CC(=O)/C=C(/C)C1CC1 | 74.9 ± 2.0 | 6.9 ± 0.4
CO/C=C(/C1CC1)S(C)=O | C=C/C(=C/OC)SC.C=O | 75.6 ± 0.7 | -2.0 ± 0.7
COC(C)(OC)SN | C=O.COC(C)SN | 76.6 ± 0.6 | 14.4 ± 0.6
C=CC#C[C@H](OC)[C@H](C)S | C=CC=C=CC(C)S.C=O | 48.9 ± 0.7 | 8.2 ± 0.7